Computed reactions and barriers (electronic energies, gas phase; relative to separate molecules; machine-learned potential, ±0.03 eV)

BrC[c:1]1occ[cH:2]1.C(=[CH2:3])[OH:4] → BrC[C:1]1([CH2:3]C=[O:4])OC=C[CH2:2]1 (addition): broken O4–H5; formed C1–C3, C2–H5; reaction energy -0.70 eV   barrier 1.46 eV

BrCc1c[cH:1][cH:2]o1.C(=[CH2:3])[OH:4] → BrCC1=C[CH2:1][CH:2]([CH2:3]C=[O:4])O1 (addition): broken O4–H5; formed C1–H5, C2–C3; reaction energy -0.67 eV   barrier 1.48 eV

Br[CH2:1]c1occ[cH:2]1.O[CH:4]=[CH2:3] → O[C@H:4]([C@@H:2]1C=CO/C1=[CH:1]\Br)[CH3:3] (addition): broken C1–H5; formed C2–C4, H5–C3; reaction energy -0.26 eV   barrier 1.85 eV

Br[CH2:1]c1occ[cH:2]1.O[CH:4]=[CH2:3] → O[CH2:4][CH2:3][CH:2]1C=CO/C1=[CH:1]\Br (addition): broken C1–H5; formed C2–C3, H5–C4; reaction energy -0.10 eV   barrier 2.18 eV

BrC[c:1]1cc[cH:2]o1.C=[CH:3]O → C=[C:3](O)[C@H:2]1C=C[C@H:1](CBr)O1 (addition): broken C3–H4; formed C1–H4, C2–C3; reaction energy -0.34 eV   barrier 2.34 eV